Calculated reaction energies (gas phase, electronic energies; products apart; closed-shell steps only; machine-learned potential, ±0.03 eV)

reactant: CC[N:2](C=[CH2:1])[CH2:3][CH:4](C)Cl
product: CC/[N:2]=C/[CH3:1].C[C:4](Cl)=[CH2:3]
bonds: broken N2-C3, C4-H5; formed C1-H5
reaction energy: 0.63 eV

reactant: C=CN(CC)[CH2:1][CH:2](C)[Cl:3]
product: C=CN(CC)/[CH:1]=[CH:2]/C.[ClH:3]
bonds: broken C1-H4, C2-Cl3; formed Cl3-H4
reaction energy: 0.63 eV

reactant: CC(Cl)C[N:2](C=[CH2:1])[CH2:3][CH3:4]
product: CC(Cl)C/[N:2]=C/[CH3:1].[CH2:3]=[CH2:4]
bonds: broken N2-C3, C4-H5; formed C1-H5
reaction energy: 0.72 eV

reactant: CC(Cl)C[N:2](C=[CH2:1])[CH2:3][CH3:4]
product: CC(Cl)C/[N:2]=C\[CH3:1].[CH2:3]=[CH2:4]
bonds: broken N2-C3, C4-H5; formed C1-H5
reaction energy: 0.85 eV